Loss of fluoromethane, calculated barrier and reaction energy (electronic energies, gas phase; products apart; closed-shell steps only)

(barrier, reaction energy; kcal/mol)
C[Si](C)(C)c1ncccc1CF>>CF.C[Si]1(C)CC2=CC=CN=C21  120.4 ± 2.2  27.9 ± 0.8
OCC(S)CCF>>C=C(S)CO.CF  94.8 ± 0.5  26.2 ± 0.5
C#CC(C)(C)C(O)(F)OC>>C#CC(C)(C)C(=O)O.CF  75.8 ± 0.7  4.6 ± 0.7
C=CC(C)C(C)(C)CF>>C=CC(C)C(=C)C.CF  92.2 ± 2.1  25.4 ± 0.6
CS[C@@](F)(CO)C(=O)[C@H](O)F>>CF.O=C(C(=S)CO)C(O)F  81.9 ± 0.8  21.9 ± 0.8
CCC(C)(CF)CCF>>C=C(CC)CCF.CF  92.0 ± 2.1  25.2 ± 0.6